Isomers by computed energy, kcal/mol (gas phase, no zero-point energy; best shapes found; ±0.6 kcal/mol)

| isomer | energy |
|---|---|
| CCC1(O)CCCC1=O | 0.0 |
| C=C1OCCC1(O)CC | 18.3 |
| C=C(OCC)C(=O)CC | 22.0 |
| CC[C@@]12CCO[C@]1(C)O2 | 22.2 |

| isomer | energy |
|---|---|
| CC1CC=CCO[SiH2]1 | 0.0 |
| C[SiH2]C1CC=CCO1 | 27.2 |
| C=CCCC(=O)[SiH2]C | 28.1 |
| C[SiH2]/C=C/C=C\CO | 32.8 |
| C[SiH2]/C=C\C=C/CO | 34.2 |
| C/[SiH]=C/C/C=C\CO | 57.9 |
| C=CCCO/C=[SiH]/C | 66.8 |